Ring closure (ring of 6), calculated reaction energy and barrier (gas phase, no zero-point energy; closed-shell steps only; from a machine-learned potential)

reaction energy, barrier in kcal/mol
C=C/C=N\C#CF>>FC1=C=NC=CC1  -8.3 ± 0.5  29.1 ± 0.5
CC#C/C=C/C(=O)O>>CC1=C=CC=C(O)O1  37.0 ± 0.4  88.1 ± 0.3
CC(=O)/C=C(/[O-])Cc1ccc(C(F)(F)F)cc1>>CC(=O)[C@@H]1C(=O)CC2=C[C@H]1C(C(F)(F)F)=C[CH-]2  73.2 ± 1.2  77.2 ± 1.2
C=C/C=C/C(N)=N\CN>>C=CC1C=C(N)[N-]C[NH2+]1  31.3 ± 0.6  36.7 ± 0.6
C#CC(=S)NC=C>>[S-]C1=C=CCC=[NH+]1  35.5 ± 2.1  39.0 ± 0.5
C#C/C=C\C(=O)O>>OC1=CC=C=CO1  35.1 ± 0.3  36.0 ± 0.3
C=C(C)/C=C\C(=O)O>>CC1=CC=C(O)OC1  9.5 ± 0.3  29.6 ± 0.3
BC(=C)C#CC=C>>BC1=C=C=CCC1  31.0 ± 0.5  81.7 ± 2.1
CC(C)=NC=C=C=C=S>>CC1(C)N=CC#CC1=S  14.0 ± 0.6  32.7 ± 2.1
O=C(O)/C=C\c1ccccc1>>OC1=CC=C2C=CC=CC2O1  34.5 ± 0.5  40.7 ± 0.5
C/C=N/C(=N\C=O)C(=O)Cl>>CC1N=C(C(=O)Cl)N=CO1  -7.3 ± 0.7  11.3 ± 0.7